Computed activation energies (gas phase, electronic energies; relative to separate molecules; machine-learned potential, ±0.9 kcal/mol)

Reactions of C=C1C=CC1S.N#CC1SCS1

| product | barrier (kcal/mol) |
|---|---|
| S[C@H]1C2=C[C@@H]1N=C(C1SCS1)C2 | 36.7 |
| S[C@H]1C2=C[C@@H]1C(C1SCS1)=NC2 | 38.3 |
| C=C1[C@H](S)[C@H]2S[C@@H]12.C=[S+][CH-]C#N | 41.8 |